Isomers, calculated energies in kcal/mol (gas phase, electronic energies; best shapes found; machine-learned potential)

[NH2+]=C=C=C=C[O-] < NC#CC#CO < N=CC#C[C]O
0.0, 0.1 ± 0.4, 19.0 ± 0.4

C=C/C(C)=C(\C#CC)C(C)F < CC1=C=C(C(C)F)C(C)=CC1 < CC1=C([C@@H](C)F)C#CC[C@@H]1C
0.0, 9.4 ± 0.8, 26.6 ± 0.8

CC[C@@H]1C[C@H](C)[C@H](C)[C@H]1C < CC1[C@@H](C)CCCC[C@@H]1C < C/C=C(\C)C(C)CCCC
0.0, 2.7 ± 0.4, 15.4 ± 0.4

B[C@@H]1OCC[C@@H]1C < BC(OC)C(=C)C < COC1BC1(C)C
0.0, 14.5 ± 0.5, 30.7 ± 0.5

C=C1C(=O)CN[Si]1(N)O < C=C1O[SiH](N)NCC1=O < C=C1O[SiH](N)NC=C1O < C=CC(=O)CN[Si](N)=O < C=N[SiH](N)OC(=C)C=O < C=C1O[Si@@H](N)N2C[C@]12O < C#CC(=O)CN[SiH](N)O < C=N[SiH](N)OC(C)=C=O < CC1=C([O-])C[NH+]=[Si](N)O1
0.0, 15.8 ± 0.6, 20.6 ± 0.6, 25.2 ± 0.6, 37.6 ± 0.6, 41.2 ± 0.6, 41.8 ± 0.6, 52.9 ± 0.6, 58.8 ± 2.1

CC(=[OH+])N=C(C)C < CC(C)(C)N=C=[OH+] < CC(C)=[N+](C)[C]O
0.0, 24.3 ± 0.5, 44.1 ± 0.5